Easiest reactions found, calculated (electronic energies, gas phase; reactants and products apart; closed-shell steps only; machine-learned potential)

CC(F)([SiH3])C1=CC=CC1

| product | barrier (kJ/mol) | reaction energy (kJ/mol) | kind |
|---|---|---|---|
| CC([SiH2]F)C1=CC=CC1 | 121 ± 3 | -224 ± 3 |  |
| CC(F)([SiH3])C1C=CC=C1 | 125 ± 3 | 10 ± 3 | [1,5] hydrogen shift |
| CC(F)([SiH3])C1=CCC=C1 | 127 ± 3 | 1 ± 3 | [1,5] hydrogen shift |
| C[C@]1(F)[SiH2][C@]12C=CCC2 | 204 ± 3 | 70 ± 3 |  |
| CC(=[SiH2])C1=CC=CC1.F | 265 ± 3 | 98 ± 3 | loss of hydrogen fluoride |
| F[C@]1([SiH3])C[C@]12C=CCC2 | 309 ± 3 | 57 ± 3 |  |

---

C=C1CC=NC1.C=C1CN1CC

| product | barrier (kJ/mol) | reaction energy (kJ/mol) | kind |
|---|---|---|---|
| CCN1CC1(C)CC1=CC=NC1 | 137 ± 4 | -175 ± 4 | addition |
| CCN1CC1CCC1=CN=CC1 | 140 ± 4 | -157 ± 4 | addition |
| CCN1C=C1CC1(C)CC=NC1 | 238 ± 4 | 8 ± 4 | addition |

---

CCC(C)CSC(C)C

| product | barrier (kJ/mol) | reaction energy (kJ/mol) | kind |
|---|---|---|---|
| CCC.CCC(C)C=S | 310 ± 9 | 88 ± 3 |  |

---

NCC1(O)CCCC1

| product | barrier (kJ/mol) | reaction energy (kJ/mol) | kind |
|---|---|---|---|
| NCC1=CCCC1.O | 294 ± 2 | 64 ± 2 | loss of water |
| NC=C1CCCC1.O | 302 ± 2 | 52 ± 2 | loss of water |
| CCCCC(=O)CN | 341 ± 2 | 20 ± 2 |  |
| NC[C@H]1CCC[C@H]1O | 419 ± 2 | 22 ± 2 |  |

---

CSC1(C)CC[SiH2]O1

| product | barrier (kJ/mol) | reaction energy (kJ/mol) | kind |
|---|---|---|---|
| C=C(CC[SiH2]O)SC | 225 ± 2 | 32 ± 2 |  |
| C=C1CC[SiH2]O1.CS | 241 ± 3 | 104 ± 2 | loss of methanethiol |
| CS/C(C)=C/C[SiH2]O | 273 ± 2 | 29 ± 2 |  |
| CS/C(C)=C\C[SiH2]O | 277 ± 2 | 21 ± 2 |  |
| C[C@]12CC[Si@H](CS1)O2.[H][H] | 293 ± 2 | 61 ± 2 | loss of hydrogen |
| CO[SiH2]CCC(C)=S | 344 ± 2 | 70 ± 2 |  |
| CSCC1CC[SiH2]O1 | 380 ± 3 | 21 ± 2 |  |

---

C=C=C(N)O

| product | barrier (kJ/mol) | reaction energy (kJ/mol) | kind |
|---|---|---|---|
| C=CC(N)=O | 119 ± 1 | -170 ± 1 | [1,3] hydrogen shift |
| C=C=C=O.N | 168 ± 2 | 56 ± 1 | loss of ammonia |
| C=CC(=N)O | 172 ± 1 | -126 ± 1 | [1,3] hydrogen shift |
| C#CC(N)=O.[H][H] | 226 ± 2 | 50 ± 1 | loss of hydrogen |
| C=C=C=N.O | 270 ± 2 | 83 ± 1 | loss of water |

---

CSS(=O)[O-]

| product | barrier (kJ/mol) | reaction energy (kJ/mol) | kind |
|---|---|---|---|
| CSOS[O-] | 301 ± 9 | 203 ± 2 | [1,2] shift of a group |

---

CCSOC1CNO1

| product | barrier (kJ/mol) | reaction energy (kJ/mol) | kind |
|---|---|---|---|
| C=N.CCSOC=O | 162 ± 9 | -167 ± 2 | retro-[2+2] cycloaddition |
| CC=S.OC1CNO1 | 246 ± 2 | 19 ± 2 |  |
| CCSO/C=C/NO | 366 ± 2 | -10 ± 2 |  |

---

CC(=N)[C@H](N)[C@](C)(F)[C@@H](C)F

| product | barrier (kJ/mol) | reaction energy (kJ/mol) | kind |
|---|---|---|---|
| C[C@@H](F)[C@@](C)(F)[C@H]1N[C@@]1(C)N | 238 ± 3 | 61 ± 3 |  |
| C=C([C@@H](N)C(C)=N)[C@@H](C)F.F | 249 ± 3 | 74 ± 3 | loss of hydrogen fluoride |
| CC(=N)/C(N)=C(\C)C(C)F.F | 263 ± 3 | 50 ± 3 | loss of hydrogen fluoride |
| CC(=N)C(N)/C(C)=C(/C)F.F | 294 ± 3 | 58 ± 3 | loss of hydrogen fluoride |
| C=C(N)[C@H](N)[C@](C)(F)[C@@H](C)F | 395 ± 3 | 23 ± 3 | [1,3] hydrogen shift |
| C.C[C@@H](F)[C@@](C)(F)[C@@H](N)C#N | 433 ± 3 | 37 ± 3 | loss of methane |

---

COC/C=C1/CN1

| product | barrier (kJ/mol) | reaction energy (kJ/mol) | kind |
|---|---|---|---|
| C=CC1=NC1.CO | 178 ± 2 | 34 ± 2 | loss of methanol |
| CN=C=CCOC | 226 ± 2 | -59 ± 2 |  |
| COC/C=C\C=N | 301 ± 9 | -107 ± 2 |  |

---

ClC#CC12[CH-][S+]1O2.Sc1c[nH]oss1

| product | barrier (kJ/mol) | reaction energy (kJ/mol) | kind |
|---|---|---|---|
| S=C1SSON[C@H]1[C@]1(C#CCl)CSO1 | 91 ± 4 | -56 ± 4 |  |
| SC1(/C(=C/Cl)C23[CH-][S+]2O3)C=NOSS1 | 128 ± 4 | -182 ± 4 | addition |
| S[C@]12SSON[C@H]1C(Cl)=C=C1OS[C@H]12 | 143 ± 9 | -50 ± 4 |  |

---

BCC(C)=N

| product | barrier (kJ/mol) | reaction energy (kJ/mol) | kind |
|---|---|---|---|
| BNC(=C)C | 30 ± 2 | -132 ± 1 | [1,3] shift of a group |
| N=C1CBC1.[H][H] | 184 ± 2 | 144 ± 1 | loss of hydrogen |
| CC12C[BH-]1[NH2+]2 | 202 ± 1 | 38 ± 2 |  |
| BC.C=C=N | 206 ± 2 | 135 ± 1 |  |
| BCC(=C)N | 280 ± 2 | 19 ± 2 | [1,3] hydrogen shift |